Easiest reactions found, calculated (gas phase, no zero-point energy; relative to separate molecules; ±4 kJ/mol)

From C=CC(=O)N=N.O=C/C=C1/CS1
1. C=CC(=O)/N=[NH+]/C1(/C=C\[O-])CS1; energy change 2 kJ/mol; Ea = 42 kJ/mol  (addition)
2. C=CC1=NN[C@H](C=O)[C@@]2(CS2)O1; energy change -156 kJ/mol; Ea = 88 kJ/mol  ([4+2] cycloaddition)
3. N=NC(=O)[C@H]1COC=C[C@@]12CS2; energy change -140 kJ/mol; Ea = 91 kJ/mol  ([4+2] cycloaddition)
4. N=NC(=O)[C@H]1C[C@@]2(C=CO1)CS2; energy change -139 kJ/mol; Ea = 106 kJ/mol  ([4+2] cycloaddition)
5. C=C/C(O)=N/NC1S/C1=C\C=O; energy change -108 kJ/mol; Ea = 168 kJ/mol  (addition)
6. N=N/C(O)=C/CC1S/C1=C\C=O; energy change -107 kJ/mol; Ea = 199 kJ/mol  (addition)